Computed reactions and their energies (gas phase, electronic energies; relative to separate molecules; ±0.8 kcal/mol)

reactant: C/N=C(\F)SCl.C=CC=C=NC
product: C/N=C1\C=CCC(F)(SCl)N1C
reaction energy: -50.8 kcal/mol

reactant: C/N=C(\F)SCl.C=CC=C=NC
product: C=N[C@](F)(SCl)[C@@H](C)C=C=NC
reaction energy: -20.5 kcal/mol

reactant: C/N=C(\F)SCl.C=CC=C=NC
product: C=N[C@](F)(SCl)[C@H](C)C=C=NC
reaction energy: -18.9 kcal/mol